Loss of methanol: 10 computed examples (gas phase, electronic energies; products apart; closed-shell steps only; machine-learned potential)

(barrier, reaction energy; kJ/mol)
C=C1C[C@H]1C(=O)[C@@](N)(O)OC → C=C1CC1C(=O)C(N)=O.CO: 160 ± 3, -4 ± 3
COC/N=C(\C)S → C=NC(=C)S.CO: 219 ± 2, 94 ± 2
CO[C@H]1NOC[C@H]1C → CC1C=NOC1.CO: 224 ± 2, 23 ± 2
C=C/C=C(/N)OC → C=CC=C=N.CO: 241 ± 2, 108 ± 2
CON[C@H]1CC(=O)[C@H](O)C1 → CO.N=C1CC(=O)C(O)C1: 255 ± 3, -87 ± 3
CON(C)C(C)(OC)C(=N)O → C=NC(C)(OC)C(=N)O.CO: 288 ± 3, -64 ± 3
CO[C@]1([C@@H](C)CBr)CNPO1 → CC(CBr)C1=CNPO1.CO: 289 ± 3, 90 ± 3
CCC(O)C(C)(C)OC → C=C(C)C(O)CC.CO: 295 ± 2, 80 ± 2
COC(C)CCC(C)=S → C=CCCC(C)=S.CO: 298 ± 3, 87 ± 3
C=C(N)C(=C)OC → C#CC(=C)N.CO: 337 ± 2, 149 ± 2